Easiest reactions found, calculated (gas phase, electronic energies; reactants and products apart; from a machine-learned potential, ±3 kJ/mol)

**FC1C=CCC1.O=CO**
- O=CO[C@@H]1CC[C@@H](F)C1: Ea = 129 kJ/mol; energy change -68 kJ/mol
- O=CO[C@@H]1CCC[C@H]1F: Ea = 149 kJ/mol; energy change -60 kJ/mol
- OC(O)[C@@H]1C=CC[C@H]1F: Ea = 185 kJ/mol; energy change -15 kJ/mol
- OCO[C@@H]1C=CC[C@H]1F: Ea = 230 kJ/mol; energy change 48 kJ/mol
**O[C]Cc1cccs1**
- C=C1CC=CS1.[C-]#[O+]: Ea = 49 kJ/mol; energy change -132 kJ/mol
- C=C1C=CCS1.[C-]#[O+]: Ea = 200 kJ/mol; energy change -149 kJ/mol
- O[C]/C=C1/C=CCS1: Ea = 403 kJ/mol; energy change 62 kJ/mol